Calculated relative energies of isomers, kcal/mol (gas phase, electronic energies; best shapes found; ±0.7 kcal/mol)

O=S(=O)(O)OCCCO  0.0
O=S(=O)([O-])[OH+]CCCO  17.0
O=S1(O)(O)OCC1CO  56.2

C/C(=C\C(C)O)SN  0.0
C=C(CC(C)O)SN  1.2
C[C@@H]1C[C@@](C)(SN)O1  3.6

C[C@@H](S)[C@]1(N)OCO[C@H]1Cl  0.0
C[C@@H]1[C@H](Cl)OCO[C@@]1(N)S  0.9
C/C(S)=C(/N)C(Cl)OCO  9.4
C[C@@H](S)C(=N)[C@H](Cl)OCO  10.2

C=CC1=NOC(C)(O)N1  0.0
C=CC(/N=C(/C)O)=N/O  6.7
C=CC(N)(N=O)C(C)=O  29.3
C=C[C@@]1(N=O)N[C@@]1(C)O  46.4

CC[C@@]1([C@@H](C)F)CN=C(C)C1  0.0
C[C@@H](F)[C@@]1(C)CN2C[C@H]2[C@@H]1C  25.6
C=C=NC[C@@](C)(CC)[C@@H](C)F  30.4

CC(=O)NCOS(=O)(=O)O  0.0
C/C(O)=N\COS(=O)(=O)O  13.8
C=C([O-])[NH2+]COS(=O)(=O)O  43.0